Easiest reactions found, calculated (gas phase, electronic energies; relative to separate molecules; from a machine-learned potential, ±0.8 kcal/mol)

Reactions of C#CC(S)C=C.OC1=NCSC1
  C=C[C@@H](S)/C=C/[C@]1(O)CSC=N1   Ea = 37.3 kcal/mol, ΔE = -34.4 kcal/mol
  C#C[C@@H](S)[C@H](C)OC1=NCSC1   Ea = 47.9 kcal/mol, ΔE = -18.9 kcal/mol